[4+2] cycloaddition, calculated (gas phase, no zero-point energy; relative to separate molecules; from a machine-learned potential, ±0.8 kcal/mol)

reaction energy in kcal/mol
C=C=C1SC1=S.O=C=CC=S → C=C=C1SC12SC=CC(=O)S2: -41.2
CC1=CC=NC1.O=C1CC1(O)S → C[C@@]12C=CN(C1)[C@]1(C[C@]1(O)S)O2: -8.2
C=CC1=CNO1.N#CSCN → NCSC1=NCC=C2ONC21: -21.1
C=C=C1SC1=S.O=C=CC=S → C=C1C2=C(SC(=O)C1C=S)S2: -24.5
C#C/C=C(/C)F.CC1(O)C=C1F → C[C@@]1(F)C=C=C[C@H]2[C@]1(F)[C@]2(C)O: -39.3
CO/N=C(\C)F.S=C/N=C\Br → CON1SC=N[C@@H](Br)[C@]1(C)F: -20.5